Lowest calculated barriers found (gas phase, electronic energies; relative to the pair in contact; products in contact; closed-shell steps only; ±0.6 kcal/mol)

reaction, barrier, reaction energy (kcal/mol)
CO.COCN=C=[N-]>>CN=C=NCOC.[OH-],95.3,+47.1